Computed barriers for different R in [R]c1ccccc1 with hydrogen chloride (addition) (electronic energies, gas phase; relative to separate molecules; lowest routes found; from a machine-learned potential, ±0.8 kcal/mol)

R = 2-oxopropyl: CC(=O)Cc1ccccc1.Cl → CC(=O)CC1=CCC(Cl)C=C1

barrier, kcal/mol
C[Si](C)(C)c1ccccc1.Cl → C[Si](C)(C)C1=CCC(Cl)C=C1: 49
Cl.c1ccc(C2CC2)cc1 → ClC1C=CC(C2CC2)=CC1: 50
Cl.FCc1ccccc1 → FCC1=CCC(Cl)C=C1: 50
CC(=O)Cc1ccccc1.Cl → CC(=O)CC1=CCC(Cl)C=C1: 50
Cl.NC(=O)c1ccccc1 → NC(=O)C1=CCC(Cl)C=C1: 51